Calculated reactions, lowest barriers found (gas phase, electronic energies; reactants and products apart; closed-shell steps only)

**OC1CC(=S)CO1**

| product | reaction energy (kJ/mol) | barrier (kJ/mol) | kind |
|---|---|---|---|
| C=C(S)COC=O | 0 ± 2 | 190 ± 2 |  |
| O=CCC(=S)CO | +33 ± 2 | 194 ± 2 |  |
| O.S=C1C=COC1 | +36 ± 2 | 238 ± 2 | loss of water |
| OC1C=C(S)CO1 | +17 ± 2 | 273 ± 2 | [1,3] hydrogen shift |
| O/C=C/C(=S)CO | +36 ± 2 | 275 ± 2 |  |
| S[C@]12CO[C@H](C1)O2 | +109 ± 2 | 297 ± 2 |  |

**CSC1C=CS1**

| product | reaction energy (kJ/mol) | barrier (kJ/mol) | kind |
|---|---|---|---|
| CS/C=C/C=S | -31 ± 2 | 71 ± 2 | ring opening |
| C1=CSC1.C=S | +119 ± 2 | 209 ± 2 |  |

**C/N=C1\C=CC(C)N1**

| product | reaction energy (kJ/mol) | barrier (kJ/mol) | kind |
|---|---|---|---|
| CNC1=NC(C)C=C1 | -19 ± 2 | 209 ± 2 | [1,3] hydrogen shift |

**C=C1OC12CC2.CN(N)C(=O)Br**

| product | reaction energy (kJ/mol) | barrier (kJ/mol) | kind |
|---|---|---|---|
| CN(N)C1(Br)CC(=O)C2(CC2)O1 | -241 ± 4 | 99 ± 4 |  |
| C=C(NN(C)C(=O)Br)C1(O)CC1 | -215 ± 4 | 166 ± 4 |  |
| CN(N)CC1(C(=O)Br)OC12CC2 | -81 ± 4 | 202 ± 4 |  |
| CN(NC1(C)OC12CC2)C(=O)Br | -149 ± 4 | 205 ± 4 | addition |

**C=C=CCC=C.ClC1=NC1(Cl)Cl**

| product | reaction energy (kJ/mol) | barrier (kJ/mol) | kind |
|---|---|---|---|
| C#C[C@H](CC=C)N1[C@@H](Cl)C1(Cl)Cl | -95 ± 4 | 123 ± 4 | addition |
| C=C=CC[C@H](CCl)[C@@]1(Cl)N=C1Cl | -143 ± 4 | 146 ± 4 |  |
| C=C=CCC1CC(Cl)(Cl)C(Cl)=N1 | -286 ± 4 | 161 ± 9 |  |

**CC[C@H]1C=C[C@H](O)C1**

| product | reaction energy (kJ/mol) | barrier (kJ/mol) | kind |
|---|---|---|---|
| CCC1=CC=CC1.O | +28 ± 1 | 267 ± 1 | loss of water |
| CCC(C)/C=C\C=O | +23 ± 1 | 360 ± 1 |  |
| C=CC(CC)CC=O | +36 ± 1 | 364 ± 1 |  |

**C=CC(C)=S.O=C1NCC1Cl**

| product | reaction energy (kJ/mol) | barrier (kJ/mol) | kind |
|---|---|---|---|
| C=C[C@](C)(S)OC1=NC[C@H]1Cl | +29 ± 3 | 92 ± 3 | addition |
| C/C(S)=C/CC1(Cl)CNC1=O | -100 ± 3 | 171 ± 3 | addition |
| C=C=C(C)S[C@]1(O)NC[C@H]1Cl | +71 ± 3 | 185 ± 3 | addition |
| CC(=S)[C@H](C)OC1=NC[C@@H]1Cl | +9 ± 3 | 186 ± 3 | addition |

**C=C(O)/C(C)=C(\S)OC**

| product | reaction energy (kJ/mol) | barrier (kJ/mol) | kind |
|---|---|---|---|
| COC(=S)/C(C)=C(\C)O | -85 ± 3 | 55 ± 3 | [1,5] hydrogen shift |
| C=C(O)C(C)=C=S.CO | +65 ± 3 | 144 ± 3 | loss of methanol |
| C=C(O)C(C)(C)C(=O)S | -125 ± 3 | 285 ± 3 | [1,3] shift of a group |

**B[C@H]1C2=C[C@]21Cl**

| product | reaction energy (kJ/mol) | barrier (kJ/mol) | kind |
|---|---|---|---|
| Cl[C@@]12C[C@@]13B[C@@H]32 | -17 ± 2 | 45 ± 2 |  |
| B[C@@H]1C2=C1[C@@H]2Cl | +105 ± 2 | 224 ± 2 | [1,3] shift of a group |

**C[C@H]1C=C(C#N)CO[C@@]1(N)F**

| product | reaction energy (kJ/mol) | barrier (kJ/mol) | kind |
|---|---|---|---|
| CC1C=C(C#N)COC1=N.F | +69 ± 3 | 173 ± 3 | loss of hydrogen fluoride |
| CC1=C(F)OCC(C#N)=C1.N | +102 ± 3 | 284 ± 3 | loss of ammonia |
| CC(/C=C(/C#N)CO)C(=N)F | +79 ± 3 | 285 ± 3 |  |
| CC(/C=C(/C#N)CO)=C(\N)F | +92 ± 3 | 307 ± 3 |  |
| CC/C=C(/C#N)COC(=N)F | +68 ± 3 | 432 ± 3 |  |

**C#CON=C=O.C/N=C/CON**

| product | reaction energy (kJ/mol) | barrier (kJ/mol) | kind |
|---|---|---|---|
| C=NC(CON)C(=C)ON=C=O | -221 ± 4 | 126 ± 4 | addition |
| C=NC(/C=C/ON=C=O)CON | -207 ± 4 | 131 ± 4 | addition |

**C=C1CCC1P.Cc1nsc(F)c1C**

| product | reaction energy (kJ/mol) | barrier (kJ/mol) | kind |
|---|---|---|---|
| CC1=C(C)[C@]2(F)SN1C[C@@]21CC[C@H]1P | +18 ± 4 | 180 ± 4 | [4+2] cycloaddition |
| CC1=NS[C@H](F)[C@@]1(C)CC1=C(P)CC1 | -50 ± 4 | 182 ± 4 | addition |